Calculated reactions, lowest barriers found (electronic energies, gas phase; products apart; machine-learned potential, ±0.6 kcal/mol)

Reactant: C[C@@H]1[C@@H](SCS)[C@@]1(C)N
Product: CC(=N)C(C)CSCS
Reaction energy: -11.7 kcal/mol
Barrier: 26.5 kcal/mol

Reactant: C[C@@H]1[C@@H](SCS)[C@@]1(C)N
Product: C/C=C/C(C)=N.SCS
Reaction energy: 7.7 kcal/mol
Barrier: 42.5 kcal/mol

Reactant: C[C@@H]1[C@@H](SCS)[C@@]1(C)N
Product: C=S.C[C@@H]1[C@@H](S)[C@@]1(C)N
Reaction energy: 26.3 kcal/mol
Barrier: 43.8 kcal/mol

Reactant: C[C@@H]1[C@@H](SCS)[C@@]1(C)N
Product: C[C-]1[C@@H](SCS)[C@@]1(C)[NH3+]
Reaction energy: 61.0 kcal/mol
Barrier: 68.4 kcal/mol

Reactant: C[C@@H]1[C@@H](SCS)[C@@]1(C)N
Product: C=C1[C@H](C)[C@H]1SCS.N
Reaction energy: 28.1 kcal/mol
Barrier: 75.4 kcal/mol